Easiest reactions found, calculated (gas phase, no zero-point energy; reactants and products apart; from a machine-learned potential)

product, barrier, reaction energy (kcal/mol)

# N#CC1=[N+]([S-])C(C=N)N1
N#CC(=N\[S-])/[NH+]=C\C=N	19 ± 1	3 ± 2  (ring opening)
N#CC(=N)/[N+]([S-])=C/C=N	29 ± 1	-8 ± 1  (ring opening)
N#CC(=N)/[N+]([S-])=C\C=N	40 ± 1	-3 ± 1  (ring opening)

* * *

# CN[SiH2][C@H](C)[C@H](O)NC
CN.CN[SiH2]C(C)C=O	43 ± 1	14 ± 1  (loss of methylamine)
C/C=C\O.CN[SiH2]NC	49 ± 1	7 ± 1
CN/C=C(\C)[SiH2]NC.O	51 ± 1	11 ± 1  (loss of water)
C/N=C\C(C)[SiH2]NC.O	54 ± 1	14 ± 1  (loss of water)
C/N=C/C(C)[SiH2]NC.O	54 ± 1	11 ± 1  (loss of water)
CN.CN[SiH2]/C(C)=C\O	70 ± 1	17 ± 1  (loss of methylamine)
CC[SiH2]NC.CNC=O	76 ± 1	1 ± 1

* * *

# O=C(F)c1nccs1.OC1C=C1CF
O[C@H]1/C(=C/F)[C@H]1[C@](O)(F)c1nccs1	37 ± 1	-20 ± 1  (addition)

* * *

# C#CC=C(COC)COC
C=C=C/C(=C/OC)COC	47 ± 1	-3 ± 1  ([1,5] hydrogen shift)
C=C(C=C=COC)COC	68 ± 1	-3 ± 1  ([1,5] shift of a group)